Calculated reaction energies (electronic energies, gas phase; relative to separate molecules; products apart, ions in contact; closed-shell steps only; machine-learned potential)

Start: C1=C/C(=C\Cc2cccs2)[S+]=C1
  C1=C[C@]2(C[C@H]2[C@@]23C=C[C@@H]2S3)[S+]=C1   reaction energy 65.3 ± 0.8 kcal/mol
  C#C/C=C\C=S.C=C1C=CC=[S+]1   reaction energy 73.3 ± 0.8 kcal/mol
  C1=C/C(=C\C[C@]23C=C[C@H]2S3)[S+]=C1   reaction energy 57.5 ± 0.8 kcal/mol  (ring closure (ring of 3))

* * *

Start: COC(=O)CP.N#CSSCO
  COC(=O)CPC(=N)SSCO   reaction energy -19.1 ± 0.8 kcal/mol  (addition)
  CO/C(=N\C(=O)CP)SSCO   reaction energy -3.0 ± 0.8 kcal/mol
  COC(C)=O.N#CSSCOP   reaction energy -4.1 ± 0.8 kcal/mol

* * *

Start: CC[C@H]1CCC[C@H]1CCl
  C=C1CCCC1CC.Cl   reaction energy 16.1 ± 0.6 kcal/mol  (loss of hydrogen chloride)
  CCCCCC/C=C/Cl   reaction energy 17.1 ± 0.6 kcal/mol
  CCCC(/C=C/Cl)CC   reaction energy 15.9 ± 0.6 kcal/mol
  CCCC(/C=C\Cl)CC   reaction energy 15.4 ± 0.6 kcal/mol

* * *

Start: C#COC#CCC(N)Cl
  C#COC#CCC=N.Cl   reaction energy 17.8 ± 0.6 kcal/mol  (loss of hydrogen chloride)
  C#COC=C=C.N=CCl   reaction energy 9.7 ± 0.6 kcal/mol
  NC(Cl)CC1=C=[O+][C-]=C1   reaction energy 13.2 ± 2.1 kcal/mol  (ring closure (ring of 5))
  C#COC1=CCC(Cl)N1   reaction energy -42.6 ± 0.6 kcal/mol

* * *

Start: OC1(Cl)C=NCC1
  Cl.O=C1C=NCC1   reaction energy 6.2 ± 0.5 kcal/mol  (loss of hydrogen chloride)
  Cl.OC1=CN=CC1   reaction energy 16.5 ± 0.5 kcal/mol  (loss of hydrogen chloride)
  Cl.OC1=CCN=C1   reaction energy 13.7 ± 0.5 kcal/mol  (loss of hydrogen chloride)
  ClC1=CN=CC1.O   reaction energy 13.9 ± 0.5 kcal/mol  (loss of water)
  ClC1=CCN=C1.O   reaction energy 11.7 ± 0.5 kcal/mol  (loss of water)
  Cl[C@]12CCN[C@H]1O2   reaction energy 15.7 ± 0.5 kcal/mol
  OC1(Cl)[C]NCC1   reaction energy 28.8 ± 0.5 kcal/mol  ([1,2] hydrogen shift)

* * *

Start: CCC(O)(OC)/C(=C/Br)CS
  CCC(=O)/C(=C/Br)CS.CO   reaction energy 9.4 ± 0.8 kcal/mol  (loss of methanol)
  CC[C@](O)(OC)[C@@]1(CBr)CS1   reaction energy -2.6 ± 0.8 kcal/mol
  C=C.CO/C(O)=C(/CS)CBr   reaction energy 22.7 ± 0.8 kcal/mol  (loss of ethylene)
  CCC(=O)OC.SC/C=C\Br   reaction energy -1.1 ± 0.8 kcal/mol
  C/C=C(O)\C(=C\Br)CS.CO   reaction energy 23.0 ± 0.8 kcal/mol  (loss of methanol)
  CC.COC(=O)/C(=C/Br)CS   reaction energy -3.0 ± 0.8 kcal/mol  (loss of ethane)